Computed barriers for different R in [R]CC(=O)O with methyl vinyl ether (addition) (electronic energies, gas phase; relative to separate molecules; lowest routes found)

R = ethynyl: C#CCC(=O)O.C=COC → C#CCC(=O)OCCOC

| R | barrier (kcal/mol) | reaction energy (kcal/mol) |
|---|---|---|
| cyano | 46.1 ± 0.7 | -10.3 ± 0.7 |
| H | 45.0 ± 0.3 | -10.0 ± 0.3 |
| hydroxymethyl | 52.4 ± 0.4 | -10.2 ± 0.4 |
| ethynyl | 46.0 ± 0.4 | -10.3 ± 0.4 |
| chloromethyl | 46.5 ± 0.7 | -9.5 ± 0.7 |
| vinyl | 45.9 ± 0.4 | -10.1 ± 0.4 |
| formyl | 45.0 ± 0.4 | -10.6 ± 0.4 |